Computed activation energies (gas phase, no zero-point energy; relative to separate molecules)

O=C=NC1(N=O)CN1
- O=C=NC1=NOCN1: barrier 33.3 ± 0.6 kcal/mol
- O=NC1=NC(=O)NC1: barrier 46.9 ± 0.6 kcal/mol
- N#CO.O=NC1=NC1: barrier 63.4 ± 0.6 kcal/mol
- C=Nc1noc(=O)[nH]1: barrier 66.2 ± 0.6 kcal/mol
- N=C/C(N=O)=N\C=O: barrier 71.8 ± 2.1 kcal/mol
- N#COCC(=N)N=O: barrier 76.2 ± 0.7 kcal/mol

---

CC/C(OC)=C(/O)CS
- CC[C@H](OC)[C@]1(O)CS1: barrier 44.4 ± 0.6 kcal/mol
- CCC(=O)C(C)(O)CS: barrier 79.5 ± 2.1 kcal/mol
- CCC(=C=CS)OC.O: barrier 80.5 ± 0.6 kcal/mol
- C.C=C(OC)/C(O)=C\S: barrier 81.3 ± 2.1 kcal/mol
- CCC(=C=O)OC.CS: barrier 99.3 ± 0.6 kcal/mol

---

CC1[BH2-][NH+](C)C12CCO2
- BNC.C/C=C1\CCO1: barrier 27.7 ± 0.6 kcal/mol
- CC1[BH2-][N+](C)=C1CCO: barrier 50.7 ± 0.6 kcal/mol
- C=C.CC1[BH2-][NH+](C)C1=O: barrier 61.1 ± 0.7 kcal/mol
- COCCC1=[NH+][BH2-]C1C: barrier 83.9 ± 0.6 kcal/mol
- CC1[BH2-][NH+](C)/C1=C/CO: barrier 93.5 ± 0.6 kcal/mol
- CC1[BH2-][NH+](C)C12[CH-]C[OH+]2: barrier 94.0 ± 0.6 kcal/mol

---

C=N[C@H](C)[C@@](C)(N)S
- C=N[C@H](C)[C@@](C)([NH3+])[S-]: barrier 30.9 ± 0.6 kcal/mol
- C=NC(C)C(C)=N.S: barrier 40.1 ± 0.6 kcal/mol
- C/C=N/C.CC(N)=S: barrier 45.6 ± 0.6 kcal/mol
- C[C@H]1NCN[C@@]1(C)S: barrier 57.8 ± 0.6 kcal/mol
- C/C=N/C.C=C(N)S: barrier 62.9 ± 0.6 kcal/mol
- C=NCC.CC(N)=S: barrier 75.0 ± 0.6 kcal/mol
- C[C@H]1N(C)S[C@]1(C)N: barrier 81.8 ± 0.6 kcal/mol

---

CBC.C[Si](C)(C)/C=C/C#N
- CB(C)/N=C/C=C/[Si](C)(C)C: barrier 8.7 ± 0.8 kcal/mol
- CB(C)/C=C/C#N.C[SiH](C)C: barrier 17.2 ± 0.8 kcal/mol
- CB[C@H](C#N)[C@H](C)[Si](C)(C)C: barrier 20.5 ± 0.8 kcal/mol
- CBCC(CC#N)[Si](C)(C)C: barrier 79.3 ± 0.8 kcal/mol

---

C=C(C=O)C(C)C(N)=S
- C=C1[C@H](C)C(=N)S[C@H]1O: barrier 44.6 ± 0.6 kcal/mol
- C=C(C=O)C(C)C(=N)S: barrier 45.7 ± 0.6 kcal/mol
- C=C1[C@H](C)C(=N)S[C@@H]1O: barrier 45.9 ± 0.6 kcal/mol
- C[C@H]1C2=CO[C@]1(N)SC2: barrier 52.4 ± 0.7 kcal/mol
- C=C1[C@H](C)C(=S)N[C@@H]1O: barrier 56.4 ± 0.6 kcal/mol
- C/C=C(/C)C=O.N=C=S: barrier 61.6 ± 0.6 kcal/mol
- C[C@H]1C(=S)NC[C@@H]1C=O: barrier 70.0 ± 0.6 kcal/mol
- C[C@H]1C(=C=O)CS[C@@H]1N: barrier 72.0 ± 0.8 kcal/mol
- C[C@H]1C(=C=O)CS[C@H]1N: barrier 72.5 ± 0.6 kcal/mol
- C[C@H]1C(=N)SC[C@H]1C=O: barrier 80.4 ± 2.1 kcal/mol
- C[C@H]1C(=N)SC[C@@H]1C=O: barrier 81.5 ± 0.7 kcal/mol
- C=C(C=O)CC.N=C=S: barrier 93.6 ± 0.6 kcal/mol

---

N#C/C=C\C1CC1.P
- N=C(P)/C=C\C1CC1: barrier 54.2 ± 0.6 kcal/mol
- N=C=CC(P)C1CC1: barrier 61.9 ± 0.6 kcal/mol

---

C=CC=C=S.ClCC1=NNO1
- S=C1C=CCN2NOC12CCl: barrier 30.7 ± 0.8 kcal/mol
- S=C=C=CCC1(CCl)NNO1: barrier 37.4 ± 0.8 kcal/mol
- C/C=C\C(=S)C(Cl)C1=NNO1: barrier 40.2 ± 0.8 kcal/mol